Calculated reactions, lowest barriers found (electronic energies, gas phase; products apart)

reaction, barrier, reaction energy (kcal/mol)
OB1CN=C(F)O1>>O[BH-]1C=NC(F)=[O+]1  45 ± 1  38 ± 1
OB1CN=C(F)O1>>O=C(F)N1CB1O  53 ± 1  31 ± 1
OB1CN=C(F)O1>>O[b-]1c[nH+]c(F)o1  67 ± 1  29 ± 1
OB1CN=C(F)O1>>C/N=C(/F)OB=O  72 ± 1  24 ± 1
OB1CN=C(F)O1>>O=C=NCB(O)F  98 ± 1  -19 ± 1
OB1CN=C(F)O1>>N#CF.OB1CO1  107 ± 1  73 ± 1
NC1(Cl)CCP1>>Cl.NC1=PCC1  25 ± 1  12 ± 1
NC1(Cl)CCP1>>Cl.N=C1CCP1  25 ± 1  17 ± 1
NC1(Cl)CCP1>>N=C(Cl)CCP  48 ± 2  -1 ± 1
CC(C)CC(=O)C(=O)CS(C)=O>>C=C(O)C(=O)CC(C)C.C=S=O  40 ± 1  19 ± 1
CC(C)CC(=O)C(=O)CS(C)=O>>[CH2-][S+]1CC(=O)C(O)(CC(C)C)O1  44 ± 1  24 ± 1
CC(C)CC(=O)C(=O)CS(C)=O>>CC(C)CC(=O)/C([O-])=C\[S+](C)O  46 ± 1  14 ± 1
CC(C)CC(=O)C(=O)CS(C)=O>>CC(C)CC1(O)O[S+](C)C=C1[O-]  46 ± 1  20 ± 1
CC(C)CC(=O)C(=O)CS(C)=O>>[CH2-][S+](C)OC(=O)C(=O)CC(C)C  47 ± 1  17 ± 1
CC(C)CC(=O)C(=O)CS(C)=O>>CC(C)CC(=O)/C(O)=C\S(C)=O  70 ± 1  10 ± 1